Easiest reactions found, calculated (gas phase, no zero-point energy)

# NC1=NCS[C]1

| product | reaction energy (kcal/mol) | barrier (kcal/mol) | kind |
|---|---|---|---|
| C=NC(N)=C=S | 2.4 ± 0.4 | 33.0 ± 2.0 | ring opening |
| N=C1C=[S+]C[N-]1 | 8.9 ± 2.0 | 46.9 ± 0.4 | [1,3] hydrogen shift |
| NC1=N[C@H]2S[C@@H]12 | 1.5 ± 0.4 | 64.9 ± 0.4 |  |